Calculated start, saddle point and product (gas phase, no zero-point energy; from a machine-learned potential, ±0.6 kcal/mol)

NC1=C(Cl)CC1(O)Br → Br.NC1=C(Cl)CC1=O (loss of hydrogen bromide)

13
reactant, positions in Å
N 0.1 -1.7 -1.0
C -0.2 -0.5 -0.3
C -1.3 0.1 0.1
Cl -2.9 -0.3 0.1
C -0.5 1.3 0.8
C 0.7 0.5 0.3
O 1.6 0.1 1.3
Br 1.7 1.5 -1.2
H 0.9 -1.6 -1.7
H -0.7 -2.2 -1.4
H -0.6 1.3 1.9
H -0.7 2.2 0.3
H 2.1 -0.6 1.0

13
transition state, 20 kcal/mol above the reactant
N 0.1 -1.6 -1.0
C -0.2 -0.5 -0.3
C -1.4 0.1 0.3
Cl -3.0 -0.3 0.1
C -0.6 1.1 1.0
C 0.6 0.4 0.5
O 1.7 0.3 1.1
Br 2.1 0.8 -1.7
H 0.9 -1.4 -1.6
H -0.7 -2.0 -1.6
H -0.8 1.2 2.1
H -0.7 2.1 0.6
H 2.3 -0.1 0.5

13
product, -1 kcal/mol relative to the reactant
N -0.1 -1.3 -1.2
C -0.4 -0.4 -0.2
C -1.5 0.0 0.5
Cl -3.1 -0.5 0.3
C -0.8 1.0 1.4
C 0.4 0.5 0.6
O 1.6 0.8 0.7
Br 3.3 -0.3 -1.8
H 0.8 -1.2 -1.6
H -0.8 -1.6 -1.7
H -0.8 0.7 2.5
H -1.1 2.0 1.3
H 2.7 0.2 -0.7

Bond lengths, start to saddle to product (Å; atoms in order): C6–Br8 1.99, 2.76, 3.87; O7–H13 0.96, 0.98, 1.80; Br8–H13 2.97, 2.38, 1.44


CC1(C)CCN1CN → C=N.CC1(C)CCN1

22
reactant, positions in Å
C 1.6 -0.7 0.4
C 0.7 0.5 0.3
C 1.3 1.6 -0.4
C -0.1 0.8 1.6
C -1.3 -0.0 1.0
N -0.7 0.2 -0.3
C -0.8 -0.9 -1.3
N -2.2 -1.0 -1.8
H 2.4 -0.5 1.0
H 1.1 -1.6 0.9
H 1.9 -1.1 -0.6
H 1.6 1.3 -1.4
H 2.2 1.9 0.1
H 0.7 2.5 -0.5
H -0.3 1.8 1.7
H 0.4 0.4 2.5
H -2.3 0.4 1.1
H -1.3 -1.1 1.3
H -0.1 -0.8 -2.1
H -0.6 -1.9 -0.8
H -2.5 -0.1 -2.1
H -2.8 -1.3 -1.1

22
transition state, 56 kcal/mol above the reactant
C 1.7 -0.6 0.4
C 0.6 0.5 0.2
C 1.1 1.6 -0.6
C -0.1 0.8 1.6
C -1.2 -0.2 1.2
N -0.7 -0.1 -0.2
C -0.9 -1.3 -1.2
N -2.0 -0.7 -2.0
H 2.5 -0.2 0.9
H 1.3 -1.4 1.0
H 2.0 -1.0 -0.6
H 1.3 1.2 -1.6
H 2.0 2.1 -0.2
H 0.3 2.4 -0.8
H -0.4 1.8 1.6
H 0.5 0.6 2.5
H -2.2 0.1 1.3
H -1.1 -1.2 1.6
H 0.0 -1.4 -1.8
H -1.2 -2.2 -0.7
H -1.5 0.4 -1.0
H -2.9 -1.1 -1.8

22
product, +19 kcal/mol relative to the reactant
C 1.9 -0.2 0.3
C 0.7 0.6 0.4
C 0.7 2.0 -0.3
C 0.1 0.8 1.9
C -1.3 0.4 1.3
N -0.6 -0.1 0.1
C -1.1 -2.4 -1.9
N -2.0 -2.0 -2.7
H 2.8 0.4 0.7
H 1.8 -1.1 0.8
H 2.1 -0.4 -0.8
H 0.9 1.8 -1.4
H 1.6 2.6 0.0
H -0.2 2.5 -0.2
H 0.2 1.8 2.3
H 0.5 0.1 2.5
H -1.9 1.3 1.1
H -1.9 -0.3 1.8
H -0.1 -2.2 -2.1
H -1.3 -3.1 -1.0
H -1.0 0.1 -0.8
H -2.9 -2.3 -2.4

Changing bonds at start, saddle and product (Å; atoms numbered as listed): N6–C7 1.45, 1.54, 3.11; N8–H21 1.01, 1.54, 3.00; N6–H21 2.55, 1.17, 1.01


C=C1O[C@H]2C[C@@]2(N)O1 → C=C=O.C=CC(N)=O (loss of ketene)

15
reactant, positions in Å
C 2.1 0.3 -1.9
C 1.1 -0.0 -1.0
O 1.3 -0.7 0.2
C 0.1 -0.7 0.9
C -0.4 0.7 1.3
C -0.9 -0.0 0.1
N -2.2 -0.4 -0.1
O -0.2 0.3 -1.1
H 3.1 -0.0 -1.7
H 1.8 0.8 -2.8
H -0.0 -1.5 1.5
H 0.3 1.6 1.1
H -1.0 0.8 2.1
H -2.9 0.1 0.5
H -2.4 -1.4 -0.2

15
transition state, 35 kcal/mol above the reactant
C 2.0 0.6 -1.8
C 1.1 0.0 -0.9
O 1.3 -0.8 0.0
C -0.0 -0.7 0.9
C -0.1 0.5 1.7
C -0.9 -0.3 -0.1
N -2.2 -0.6 -0.4
O -0.3 0.4 -1.1
H 3.0 0.4 -1.7
H 1.6 1.2 -2.6
H -0.2 -1.6 1.4
H 0.0 1.5 1.3
H -0.3 0.4 2.8
H -2.7 -0.1 -1.0
H -2.7 -0.9 0.4

15
product, -23 kcal/mol relative to the reactant
C 2.3 0.9 -1.8
C 2.2 -0.1 -1.0
O 2.1 -1.1 -0.3
C -1.0 -0.3 1.3
C -0.1 0.5 1.9
C -1.3 -0.2 -0.1
N -2.2 -1.0 -0.6
O -0.7 0.6 -0.8
H 3.2 1.1 -2.2
H 1.4 1.5 -2.0
H -1.6 -1.0 1.9
H 0.5 1.2 1.3
H 0.1 0.4 3.0
H -2.4 -1.0 -1.6
H -2.6 -1.7 -0.0

Changing bonds at start, saddle and product (Å; atoms numbered as listed): C2–O8 1.36, 1.44, 2.95; O3–C4 1.40, 1.61, 3.60; C5–C6 1.50, 2.18, 2.45